Isomers, calculated energies in kJ/mol (electronic energies, gas phase; best shapes found; from a machine-learned potential, ±3 kJ/mol)

| isomer | energy |
|---|---|
| C[C@@]12CN[C@@H](C1)[C@H](F)C2 | 0 |
| CC1=CN[C@@H](C)[C@H](F)C1 | 7 |
| CC1=C[NH2+]C(C)[C-](F)C1 | 329 |

| isomer | energy |
|---|---|
| O=C(O)CC1=NOCC1 | 0 |
| O=C(O)/C=C1/CCON1 | 35 |
| O=C(O)/C=C1\CCON1 | 43 |
| C/C=C(/CC(=O)O)N=O | 94 |
| C=CC(CC(=O)O)N=O | 125 |
| O=C(O)C[C@@]12C[C@@H]1ON2 | 202 |